Computed reactant, transition state and product (gas phase, no zero-point energy; machine-learned potential, ±1.8 kJ/mol)

CCCCO → C=CCC.O (loss of water)

Reactant (Å):
C 0.50 -0.95 -0.02
C -0.93 -0.46 -0.26
C -1.19 0.95 0.23
O -1.03 1.09 1.64
C 1.55 -0.14 -0.76
H 0.71 -0.94 1.05
H 0.56 -1.99 -0.33
H -1.63 -1.13 0.24
H -1.15 -0.50 -1.33
H -0.56 1.67 -0.30
H -2.23 1.22 0.04
H -0.10 0.97 1.84
H 1.37 -0.15 -1.84
H 1.56 0.90 -0.44
H 2.55 -0.54 -0.59

Transition state (Å), 298 kJ/mol above it:
C 0.71 -0.76 -0.27
C -0.70 -0.21 -0.23
C -0.95 1.03 0.41
O -1.82 0.25 1.88
C 1.54 -0.21 -1.42
H 1.21 -0.54 0.68
H 0.67 -1.85 -0.34
H -1.36 -0.51 0.97
H -1.34 -0.45 -1.06
H -0.15 1.54 0.94
H -1.79 1.65 0.12
H -1.29 0.26 2.69
H 1.06 -0.43 -2.38
H 1.64 0.87 -1.35
H 2.54 -0.65 -1.44

Product (Å), at 33 kJ/mol:
C 0.83 -0.32 -0.26
C -0.46 0.43 -0.38
C -0.76 1.53 0.31
O -2.24 -1.09 2.01
C 1.58 -0.39 -1.59
H 1.46 0.15 0.50
H 0.62 -1.34 0.08
H -1.76 -0.41 1.52
H -1.17 0.05 -1.10
H -0.07 1.95 1.04
H -1.71 2.04 0.17
H -1.63 -1.38 2.68
H 0.97 -0.89 -2.35
H 1.82 0.61 -1.95
H 2.50 -0.95 -1.49

Bond lengths, start to saddle to product (Å; atoms in order): C2–H8 1.09, 1.40, 2.46; C3–O4 1.42, 1.89, 3.45; O4–H8 2.69, 1.28, 0.96


NC1OC(=O)P1 → NC=P.O=C=O (retro-[2+2] cycloaddition)

Reactant (Å):
N 0.19 1.50 -0.31
C 0.62 0.16 -0.36
O 0.69 -0.54 0.95
C -0.19 -1.56 0.70
O -0.50 -2.41 1.47
P -0.54 -1.10 -1.09
H 0.85 2.10 0.16
H -0.72 1.59 0.12
H 1.62 0.12 -0.79
H -1.72 -0.39 -0.76

Transition state (Å), 75 kJ/mol above it:
N 0.13 1.52 -0.31
C 0.54 0.31 -0.60
O 0.91 -0.83 1.24
C 0.00 -1.62 0.90
O -0.58 -2.54 1.40
P -0.52 -1.09 -0.98
H 0.79 2.25 -0.06
H -0.85 1.70 -0.16
H 1.60 0.20 -0.73
H -1.71 -0.42 -0.60

Product (Å), at -67 kJ/mol:
N -0.02 1.40 -0.51
C 0.36 0.20 -1.01
O 1.34 -0.68 1.87
C 0.42 -1.38 1.97
O -0.49 -2.09 2.08
P -0.57 -1.09 -1.60
H 0.64 1.96 -0.01
H -0.99 1.57 -0.33
H 1.44 0.08 -1.06
H -1.83 -0.49 -1.30

Changing bonds at start, saddle and product (Å; atoms numbered as listed): C2–O3 1.49, 2.20, 3.17; C4–P6 1.88, 2.03, 3.71


CC=C=C(N)NO → C/C=C/C(N)=[NH+]\[O-] ([1,4] hydrogen shift)

Reactant (Å):
C -2.35 0.17 0.90
C -1.15 -0.70 0.68
C -0.01 -0.29 0.18
C 1.23 -0.16 -0.26
N 2.35 0.08 0.56
N 1.57 -0.28 -1.62
O 0.44 -0.29 -2.46
H -2.66 0.15 1.95
H -3.20 -0.18 0.31
H -2.14 1.20 0.63
H -1.26 -1.75 0.95
H 2.88 0.89 0.27
H 2.09 0.18 1.52
H 2.16 0.50 -1.91
H -0.22 0.26 -2.01

Transition state (Å), 56 kJ/mol above it:
C -2.42 0.01 0.91
C -1.00 -0.38 0.67
C -0.21 0.22 -0.23
C 1.17 -0.07 -0.41
N 2.11 -0.27 0.56
N 1.53 0.02 -1.69
O 0.50 0.36 -2.53
H -2.58 0.27 1.96
H -3.09 -0.82 0.69
H -2.70 0.86 0.29
H -0.64 -1.23 1.26
H 3.06 0.00 0.39
H 1.78 -0.11 1.49
H 2.45 0.28 -2.00
H -0.23 0.63 -1.64

Product (Å), at -99 kJ/mol:
C -2.39 -0.08 1.02
C -0.95 -0.29 0.73
C -0.32 0.22 -0.34
C 1.09 0.03 -0.59
N 1.92 -0.55 0.37
N 1.59 0.38 -1.76
O 0.96 0.77 -2.79
H -2.54 0.38 1.99
H -2.92 -1.04 1.04
H -2.86 0.55 0.26
H -0.38 -0.91 1.42
H 2.86 -0.72 0.06
H 1.92 -0.05 1.25
H 2.61 0.29 -1.85
H -0.84 0.80 -1.09

Changing bonds at start, saddle and product (Å; atoms numbered as listed): O7–H15 0.97, 1.18, 2.47; C3–H15 2.27, 1.47, 1.08